Calculated reactions, lowest barriers found (electronic energies, gas phase; products apart; machine-learned potential)

**C[C@]1(O)N[C@@]1(C)[SiH3]**
→ CC(=O)C(C)(N)[SiH3]: activation energy 39.9 ± 0.5 kcal/mol, reaction energy -20.3 ± 0.5 kcal/mol
→ C/C(O)=[NH+]/[C-](C)[SiH3]: activation energy 48.9 ± 0.5 kcal/mol, reaction energy 21.7 ± 0.5 kcal/mol  (ring opening)
→ CC1=NC1(C)[SiH3].O: activation energy 63.7 ± 0.5 kcal/mol, reaction energy 19.4 ± 0.5 kcal/mol  (loss of water)
→ C=C(O)C(C)(N)[SiH3]: activation energy 64.0 ± 0.5 kcal/mol, reaction energy -9.7 ± 0.5 kcal/mol
→ C=C([SiH3])C(C)(N)O: activation energy 65.6 ± 0.5 kcal/mol, reaction energy -12.7 ± 0.5 kcal/mol
→ C=C1NC1(C)[SiH3].O: activation energy 76.0 ± 0.5 kcal/mol, reaction energy 25.5 ± 0.5 kcal/mol  (loss of water)

---

**C/N=C(/C)C(=O)OC**
→ C=N/C(C)=C(\O)OC: activation energy 46.4 ± 0.6 kcal/mol, reaction energy 16.8 ± 0.6 kcal/mol  ([1,5] hydrogen shift)
→ C=C(NC)C(=O)OC: activation energy 65.1 ± 0.6 kcal/mol, reaction energy -2.8 ± 0.6 kcal/mol  ([1,3] hydrogen shift)
→ C=NC(C)=C=O.CO: activation energy 66.9 ± 0.6 kcal/mol, reaction energy 44.4 ± 0.6 kcal/mol  (loss of methanol)

---

**CN/C=N/OC(C)C**
→ C/N=C/NOC(C)C: activation energy 50.7 ± 0.6 kcal/mol, reaction energy 7.1 ± 0.6 kcal/mol  ([1,3] hydrogen shift)
→ C=CC.CNCN=O: activation energy 68.0 ± 0.6 kcal/mol, reaction energy 40.9 ± 0.6 kcal/mol  (loss of propene)
→ C=CC.CN/C=N/O: activation energy 69.9 ± 0.6 kcal/mol, reaction energy 20.4 ± 0.6 kcal/mol  (loss of propene)

---

**O=C=C1O[C@@H]2CN2[C@H]1Cl**
→ O=C=C1C=NCC(Cl)O1: activation energy 40.4 ± 0.6 kcal/mol, reaction energy -25.8 ± 0.6 kcal/mol
→ CC1N=C(Cl)C(=C=O)O1: activation energy 63.4 ± 0.7 kcal/mol, reaction energy -28.9 ± 0.6 kcal/mol
→ O=CC(=O)C(Cl)N1C=C1: activation energy 64.2 ± 0.6 kcal/mol, reaction energy 30.9 ± 0.6 kcal/mol
→ O=C1C[C@H]2O[C@]13[C@H](Cl)N23: activation energy 66.7 ± 2.1 kcal/mol, reaction energy 27.6 ± 0.6 kcal/mol
→ O=C=C(O)C(Cl)N1C=C1: activation energy 79.7 ± 0.6 kcal/mol, reaction energy 46.5 ± 0.6 kcal/mol
→ O=C1C(=O)[C@@H]2CN2[C@H]1Cl: activation energy 95.4 ± 2.1 kcal/mol, reaction energy -26.3 ± 0.6 kcal/mol  ([1,3] shift of a group)

---

**C=CC(=S)[C@@H](C)[C@H](O)CC**
→ CC[C@H]1OCCC(=S)[C@H]1C: activation energy 52.8 ± 0.7 kcal/mol, reaction energy -11.0 ± 0.7 kcal/mol
→ C/C=C1\SO[C@H](CC)[C@@H]1C: activation energy 81.7 ± 0.7 kcal/mol, reaction energy 0.9 ± 0.7 kcal/mol
→ C[C@H]1[C@@H](O)[C@H](C)C(=S)[C@H]1C: activation energy 92.9 ± 2.2 kcal/mol, reaction energy -17.2 ± 0.7 kcal/mol

---

**F[C@@H]1C[C@@H](Cl)C1=S**
→ FC1CC(Cl)=C1S: activation energy 49.6 ± 0.5 kcal/mol, reaction energy -2.0 ± 0.5 kcal/mol
→ FC1=C(S)C(Cl)C1: activation energy 51.6 ± 0.5 kcal/mol, reaction energy -1.2 ± 0.5 kcal/mol
→ C=C(Cl)/C(S)=C/F: activation energy 60.8 ± 2.1 kcal/mol, reaction energy -4.7 ± 0.5 kcal/mol